Isomers, calculated energies in kcal/mol (electronic energies, gas phase; best shapes found; ±0.6 kcal/mol)

C=C(F)C(=C=S)C(C)=O  0.0
CC(=O)C1=C(F)CC1=S  3.9
C=C(O)C(=C=S)C(=C)F  16.0
C=C(F)/C(C=S)=C1/CO1  34.7
CC1=C2C(=S)C2(F)CO1  47.8